Lowest calculated barriers found (gas phase, no zero-point energy; relative to the pair in contact; products in contact)

**COC(=O)/C=C\N.[C-]#N**
→ C#N.CO/C([O-])=C\C=N: energy change 6.1 ± 0.7 kcal/mol, activation energy 7.8 ± 0.7 kcal/mol

---

**C=C/C=C\C(=O)OC.[C-]#N**
→ CO/C([O-])=C\C=C/CC#N: energy change -24.0 ± 0.7 kcal/mol, activation energy 11.2 ± 0.7 kcal/mol
→ [CH2-]/C=C\C(C#N)C(=O)OC: energy change 3.6 ± 0.7 kcal/mol, activation energy 19.9 ± 0.7 kcal/mol

---

**CC/C=C/C(=O)OC.[C-]#N**
→ CCC(C#N)/C=C(\[O-])OC: energy change -9.5 ± 0.7 kcal/mol, activation energy 10.6 ± 0.7 kcal/mol
→ CC/C=C/C([O-])(C#N)OC: energy change 9.7 ± 0.7 kcal/mol, activation energy 13.2 ± 0.7 kcal/mol
→ C#N.C/C=C\C=C(\[O-])OC: energy change 4.5 ± 0.7 kcal/mol, activation energy 14.4 ± 0.7 kcal/mol
→ C#N.CCC=C=C([O-])OC: energy change 25.2 ± 0.7 kcal/mol, activation energy 25.7 ± 0.7 kcal/mol
→ CC[CH-]C(C#N)C(=O)OC: energy change 26.6 ± 0.7 kcal/mol, activation energy 32.4 ± 0.7 kcal/mol
→ CCC#N.[CH-]=CC(=O)OC: energy change 34.0 ± 0.7 kcal/mol, activation energy 69.1 ± 0.7 kcal/mol

---

**C/C=C/C(=O)OC.[C-]#N**
→ CO/C([O-])=C\C(C)C#N: energy change -6.7 ± 0.6 kcal/mol, activation energy 12.0 ± 0.7 kcal/mol
→ C/C=C/C([O-])(C#N)OC: energy change 10.7 ± 0.6 kcal/mol, activation energy 14.9 ± 0.6 kcal/mol
→ C[CH-]C(C#N)C(=O)OC: energy change 28.8 ± 0.6 kcal/mol, activation energy 31.7 ± 0.6 kcal/mol
→ C/C=C/C(=O)[O-].CC#N: energy change -28.4 ± 0.6 kcal/mol, activation energy 62.6 ± 0.7 kcal/mol
→ C/C=C/[C-]=O.COC#N: energy change 61.4 ± 0.7 kcal/mol, activation energy 98.0 ± 2.1 kcal/mol

---

**COC(=O)/C=C\[Si](C)(C)C.[C-]#N**
→ CO/C([O-])=C/C(C#N)[Si](C)(C)C: energy change -14.4 ± 0.8 kcal/mol, activation energy 6.1 ± 0.8 kcal/mol
→ CO/C([O-])=C\C(C#N)[Si](C)(C)C: energy change -12.3 ± 0.8 kcal/mol, activation energy 7.9 ± 0.8 kcal/mol
→ COC(=O)C(C#N)[CH-][Si](C)(C)C: energy change 7.5 ± 0.8 kcal/mol, activation energy 18.1 ± 0.8 kcal/mol

---

**COC(=O)/C=C/CN.[C-]#N**
→ CO/C([O-])=C\C(C#N)CN: energy change -9.9 ± 0.7 kcal/mol, activation energy 10.4 ± 0.7 kcal/mol
→ C#N.CO/C([O-])=C\C=C\N: energy change 7.4 ± 0.7 kcal/mol, activation energy 17.7 ± 0.7 kcal/mol
→ COC(=O)C(C#N)[CH-]CN: energy change 24.8 ± 0.7 kcal/mol, activation energy 28.2 ± 0.7 kcal/mol
→ CC#N.NC/C=C/C(=O)[O-]: energy change -27.9 ± 0.7 kcal/mol, activation energy 63.8 ± 0.7 kcal/mol

---

**COC(=O)/C=C/c1cccs1.[C-]#N**
→ COC(=O)C(C#N)[CH-]c1cccs1: energy change 1.9 ± 0.9 kcal/mol, activation energy 13.4 ± 0.9 kcal/mol

---

**CO/C=C/C(=O)OC.[C-]#N**
→ CO/C([O-])=C/C(C#N)OC: energy change -9.4 ± 0.7 kcal/mol, activation energy 10.6 ± 0.7 kcal/mol
→ CO/C=C/C([O-])(C#N)OC: energy change 12.4 ± 0.7 kcal/mol, activation energy 18.6 ± 0.7 kcal/mol
→ C#N.CO/[C-]=C/C(=O)OC: energy change 22.1 ± 0.7 kcal/mol, activation energy 22.6 ± 0.7 kcal/mol
→ CC#N.COC(=O)/C=C/[O-]: energy change -34.3 ± 0.7 kcal/mol, activation energy 55.2 ± 0.7 kcal/mol

---

**C=C(C)/C=C/C(=O)OC.[C-]#N**
→ CO/C([O-])=C\C=C(\C)CC#N: energy change -16.9 ± 0.8 kcal/mol, activation energy 10.5 ± 0.8 kcal/mol
→ C=C(C)C(C#N)/C=C(/[O-])OC: energy change -7.9 ± 0.8 kcal/mol, activation energy 13.8 ± 0.8 kcal/mol
→ [CH2-]C(C)(C#N)/C=C/C(=O)OC: energy change 23.7 ± 0.8 kcal/mol, activation energy 28.5 ± 0.8 kcal/mol
→ C=C(C)/C=C/C(=O)[O-].CC#N: energy change -30.0 ± 0.8 kcal/mol, activation energy 61.8 ± 0.8 kcal/mol

---

**COC(=O)/C=C\CN.[CH2-]C#N**
→ COC(=O)C([CH-]CN)CC#N: energy change -1.8 ± 0.8 kcal/mol, activation energy 9.9 ± 0.8 kcal/mol

---

**COC(=O)/C=C/c1ccc(Cl)cc1.[CH2-]C#N**
→ CC#N.COC([O-])=C=Cc1ccc(Cl)cc1: energy change 1.7 ± 1.1 kcal/mol, activation energy 14.2 ± 1.1 kcal/mol
→ CC#N.COC(=O)/C=C/c1[c-]cc(Cl)cc1: energy change 9.7 ± 1.1 kcal/mol, activation energy 15.7 ± 1.1 kcal/mol

---

**CC#C/C=C/C(=O)OC.[CH2-]C#N**
→ C[C-]=C=CC(CC#N)C(=O)OC: energy change -10.7 ± 0.8 kcal/mol, activation energy 2.0 ± 0.8 kcal/mol